Calculated reactions, lowest barriers found (electronic energies, gas phase; products apart; closed-shell steps only; from a machine-learned potential)

# C/C=C(\CC)C1(NCl)CNS1
→ C=NSC(=N)/C(=C/C)CC.Cl: activation energy 195 ± 9 kJ/mol, energy change -108 ± 3 kJ/mol  (loss of hydrogen chloride)

* * *

# C=C=C(CC)C(=O)C(=C)Br
→ C=C.C=C=C=C(O)C(=C)Br: activation energy 289 ± 3 kJ/mol, energy change 185 ± 3 kJ/mol  (loss of ethylene)

* * *

# FS[C@@H]1[C@@H](Cl)C12CC2
→ FC(Cl)C1(C=S)CC1: activation energy 217 ± 2 kJ/mol, energy change -132 ± 2 kJ/mol
→ FC1(C(Cl)C=S)CC1: activation energy 244 ± 2 kJ/mol, energy change -105 ± 2 kJ/mol
→ F.S=C1C(Cl)C12CC2: activation energy 261 ± 2 kJ/mol, energy change 27 ± 2 kJ/mol  (loss of hydrogen fluoride)
→ FCC[C@@]12S[C@@H]1[C@H]2Cl: activation energy 339 ± 9 kJ/mol, energy change -52 ± 2 kJ/mol
→ FSCC(Cl)C1=CC1: activation energy 345 ± 9 kJ/mol, energy change 49 ± 2 kJ/mol

* * *

# CCC1(C=O)CC1(C)C
→ CCC(=C=O)CC(C)C: activation energy 220 ± 2 kJ/mol, energy change -12 ± 2 kJ/mol
→ CC/C(C=C(C)C)=C/O: activation energy 231 ± 9 kJ/mol, energy change -6 ± 2 kJ/mol
→ CC(C)CC1(C=O)CC1: activation energy 308 ± 9 kJ/mol, energy change 3 ± 2 kJ/mol
→ C/C=C(/C=O)C(C)(C)C: activation energy 317 ± 8 kJ/mol, energy change -15 ± 2 kJ/mol

* * *

# CC[C@@](Br)(OC)[C@H](C)CN
→ CBr.CCC(=O)C(C)CN: activation energy 270 ± 3 kJ/mol, energy change 3 ± 3 kJ/mol  (loss of bromomethane)
→ C/C=C(/Br)C(C)CN.CO: activation energy 332 ± 3 kJ/mol, energy change 88 ± 3 kJ/mol  (loss of methanol)
→ C.CCC(=O)[C@H](C)[C@H](N)Br: activation energy 335 ± 3 kJ/mol, energy change -36 ± 3 kJ/mol  (loss of methane)
→ C=N.CCC(Br)(CC)OC: activation energy 439 ± 3 kJ/mol, energy change 87 ± 3 kJ/mol

* * *

# N#CC1(Cl)OCCC1=C=O
→ N#CC1=C(C(=O)Cl)CCO1: activation energy 96 ± 3 kJ/mol, energy change -81 ± 3 kJ/mol  ([1,3] shift of a group)
→ O=C1N=C(Cl)C2=C1CCO2: activation energy 162 ± 3 kJ/mol, energy change -26 ± 3 kJ/mol
→ N#CC(=O)C(=C=O)CCCl: activation energy 249 ± 3 kJ/mol, energy change -58 ± 3 kJ/mol
→ N#C/C(Cl)=C(\C=O)CC=O: activation energy 290 ± 3 kJ/mol, energy change -29 ± 3 kJ/mol
→ N=C=C(Cl)C(=C=O)CC=O: activation energy 318 ± 3 kJ/mol, energy change 89 ± 3 kJ/mol
→ C=CC(=C=O)C(O)(Cl)C#N: activation energy 338 ± 3 kJ/mol, energy change 26 ± 3 kJ/mol